Isomers, calculated energies in kcal/mol (gas phase, no zero-point energy; best shapes found; machine-learned potential, ±0.6 kcal/mol)

isomer,energy
N[C@@]1(C(O)(O)P)S[C@H]1O,0.0
N=C(C(O)S)C(O)(O)P,2.3
N/C(=C(/O)S)C(O)(O)P,6.1

---

isomer,energy
C[C@@H]1COCS[C@H]1F,0.0
CC(CF)COC=S,5.6
COCC(C)C(F)=S,13.2

---

isomer,energy
CCC1CCC(C)(C)O1,0.0
C/C=C/CCC(C)(C)O,11.0
C/C=C\CCC(C)(C)O,13.1
C=C(C)CCC(O)CC,14.5

---

isomer,energy
FC(F)CC1=CCCC1,0.0
FC(F)=CC1CCCC1,9.3
FC(F)[C@@H]1[C@@H]2CCC[C@@H]21,10.6

---

isomer,energy
C=C(CO)C(=O)/N=C(/C)N,0.0
C=C(CO)C(=O)NC(C)=N,4.2
C=C1COC(C)(N)N=C1O,5.9

---

isomer,energy
ClC(Cl)c1cccs1,0.0
ClC(Cl)=C1C=CCS1,12.8
Cl/C=C1/SC=CC1Cl,15.2